Lowest calculated barriers found (gas phase, no zero-point energy; reactants and products apart; machine-learned potential, ±0.4 kcal/mol)

Start: C#[N+][O-].NCCCO
→ NCCCO/C=N\O: activation energy 21.4 kcal/mol, energy change -25.5 kcal/mol

---

Start: CC(C)CC(=C=O)CO
→ C=C(CC(C)C)C(=O)O: activation energy 45.2 kcal/mol, energy change -27.4 kcal/mol
→ C=O.CC(C)CC#CO: activation energy 52.5 kcal/mol, energy change 48.6 kcal/mol
→ C=O.CC(C)CC=C=O: activation energy 61.3 kcal/mol, energy change 19.1 kcal/mol
→ C[C@@H]1CC(=O)[C@@H](CO)C1: activation energy 64.3 kcal/mol, energy change -24.1 kcal/mol
→ CC(C)CC1COC1=O: activation energy 64.5 kcal/mol, energy change -17.4 kcal/mol
→ CC(C)CC1=C(O)OC1: activation energy 72.7 kcal/mol, energy change 15.1 kcal/mol